Isomers, calculated energies in kcal/mol (gas phase, no zero-point energy; best shapes found; ±0.6 kcal/mol)

isomer,energy
C/C=C(/C(C)=O)C1CS1,0
C=C/C(=C/CS)C(C)=O,6
C=[S+][CH-]/C(=C\C)C(C)=O,32

---

isomer,energy
CC#CCC(C)Cl,0
CC#CC(Cl)CC,4
CCC=C=C(C)Cl,4

---

isomer,energy
BC(C)C1=C(S)CCC1,0
C/C=C(/CCC)C1=[S+][BH2-]1,7
CCC[C@]1(C#[S+])[BH2-][C@H]1C,18

---

isomer,energy
CC1=NCCN1/C=C(/C)N,0
CC1=CN2CCNC2CN1,7
C=C1NCCN1/C=C(/C)N,11
C=C1NCCN1CC(C)=N,11
C=CNCC/N=C\C(C)=N,31
C=C=NCCN/C=C(/C)N,36

---

isomer,energy
C=C([CH-]C#N)CCO,0
C=C(CC#N)CC[O-],12
C=C([CH-]CO)CC#N,20
[CH-]=C(CC#N)CCO,31
N#CC[C-]1CCOC1,33

---

isomer,energy
[BH3-]N(C#[S+])Cc1ccc(C#N)cc1,0
[BH3-]N(C#[S+])/C=C1\C=CC(C#N)=CC1,31
[BH3-][N+]1=CC2=CC=C(C#N)C(C2)C1=S,48
[BH3-][N+]1=C2S[C@H]3C=C(C1)[C@@H]2C=C3C#N,62

---

isomer,energy
CC/C([O-])=C(\Br)[N+]#N,0
CCc1onnc1Br,2
C/C=C1\ONN=C1Br,28
BrC1=NNOC12CC2,44
CC=C=C(Br)/N=N\O,54

---

isomer,energy
COCCC(Cl)S(C)(=O)=O,0
C=S(=O)(O)C(Cl)CCOC,47
COS1(C)(=O)OCCC1Cl,49
COCCC(Cl)=S(C)(=O)O,49
COC1CC(Cl)S1(C)(=O)O,58

---

isomer,energy
C[C@]1(Br)CC[C@H](O)SC1=O,0
COC(=S)C(Br)CCC=O,20
COC1=C(Br)CCC(O)S1,26
COSC1=C(Br)CCC1O,36
CO/C(S)=C(\Br)CCC=O,37

---

isomer,energy
C=C1CC(C(C)C)=CS1,0
C=C/C=C(\C=S)C(C)C,15
C/C=C/[C@]1(C=S)C[C@H]1C,25
C=C=C/C(=C\S)C(C)C,30